Isomers, calculated energies in eV (electronic energies, gas phase; best shapes found)

| isomer | energy |
|---|---|
| COC(O)C(=O)F | 0.00 |
| COC(O)(F)C=O | 0.21 ± 0.02 |
| CO[C@]1(F)O[C@@H]1O | 1.04 ± 0.02 |

| isomer | energy |
|---|---|
| CC(=C=O)C#N | 0.00 |
| N#C/C=C1/CO1 | 1.26 ± 0.02 |
| COC#CC#N | 1.72 ± 0.02 |
| N=C=C=C1CO1 | 2.83 ± 0.02 |
| [C-]#[N+]C#COC | 3.07 ± 0.02 |
| C=[O+]/[C-]=C/C#N | 3.53 ± 0.02 |

| isomer | energy |
|---|---|
| Nc1noc(=O)o1 | 0.00 |
| N=c1[nH]oc(=O)o1 | 0.50 ± 0.02 |
| NC(=O)N1OC1=O | 1.02 ± 0.02 |

| isomer | energy |
|---|---|
| NC(=O)/C=C1\CC(O)CCO1 | 0.00 |
| N=C(O)CC1=CC(O)CCO1 | 0.54 ± 0.03 |
| N/C(O)=C/C1=CC(O)CCO1 | 0.64 ± 0.03 |
| CCOC(/C=C(/N)O)=C\C=O | 1.00 ± 0.03 |
| [NH2+]=C(O)/C=C1\CC([O-])CCO1 | 3.04 ± 0.03 |

| isomer | energy |
|---|---|
| CN(BO)CS | 0.00 |
| C=[N+](C)[BH-](O)S | 0.61 ± 0.02 |
| C[NH+](BO)C[S-] | 1.66 ± 0.02 |

| isomer | energy |
|---|---|
| N/C(C=O)=C\C=O | 0.00 |
| O/C=C1/C=CON1 | 2.37 ± 0.02 |
| [OH2+]/C=C1/C=CO[N-]1 | 4.14 ± 0.02 |

| isomer | energy |
|---|---|
| C=C[C@H]1C=C(C)[C@H](C)O1 | 0.00 |
| C=C/C=C\C(C)=C(/C)O | 0.12 ± 0.02 |
| C=C=C/C=C(/C)C(C)O | 0.90 ± 0.02 |

| isomer | energy |
|---|---|
| C=CC1(C=S)CSN(C)S1 | 0.00 |
| C=C=C1CSN(C)SC1S | 0.33 ± 0.03 |
| C=C=C(C=S)C(S)SNC | 0.57 ± 0.03 |
| C=C1[C@H]2SN(C)SC[C@@]12S | 0.69 ± 0.03 |
| CC#CCSN(C)SC=S | 0.84 ± 0.03 |

| isomer | energy |
|---|---|
| CCNC(N)=S | 0.00 |
| CC(N)C(N)=S | 0.11 ± 0.02 |
| CC(N)C(=N)S | 0.69 ± 0.02 |
| C[C@H]1N[C@]1(N)S | 1.45 ± 0.02 |
| C[C@H]1N[C@]1([NH3+])[S-] | 2.29 ± 0.02 |

| isomer | energy |
|---|---|
| CC1(S)CCOC1 | 0.00 |
| C[C@H]1S[C@]1(C)CO | 0.00 |
| C=CC(C)(S)CO | 0.35 ± 0.02 |
| C[C@H]1OC[C@@]1(C)S | 0.64 ± 0.02 |